[1,3] hydrogen shift: 8 computed examples (gas phase, electronic energies; closed-shell steps only; from a machine-learned potential, ±0.6 kcal/mol)

barrier, reaction energy in kcal/mol
CN(SC#N)C(S)Cl → C[NH+](SC#N)C([S-])Cl: 38, 23
CC(=O)CP(O)O → CC(=O)CP([O-])[OH2+]: 42, 25
O=CNOCCF → O/C=N/OCCF: 46, 4
C=CC[SiH2]C(=O)CCC → C=CC/[SiH]=C(/O)CCC: 59, 30
C=C(N)[C@@]1(C)C[C@@H](N)NO1 → CC(=N)[C@@]1(C)C[C@@H](N)NO1: 66, -3
CCCC(CO)C(=S)C(C)=O → C=C(O)C(=S)C(CO)CCC: 70, 10
CC(=O)C1(F)CCS1 → C=C(O)C1(F)CCS1: 71, 11
C=C/C=C\C=N\S → C=CC=C=CNS: 72, 22